Lowest calculated barriers found (electronic energies, gas phase; products apart; closed-shell steps only; machine-learned potential)

# CCC(C)(CCl)C(C)(C)C

| product | barrier (kcal/mol) | reaction energy (kcal/mol) | kind |
|---|---|---|---|
| C=C(CC)C(C)(C)C.CCl | 86.4 ± 2.1 | 20.0 ± 0.7 | loss of chloromethane |
| C/C=C(/C)C(C)(C)C.CCl | 90.0 ± 2.1 | 23.0 ± 0.7 | loss of chloromethane |
| C=C(C)C.CCC(C)CCl | 102.5 ± 0.7 | 16.4 ± 0.7 |  |
| C/C=C(/C)CCl.CC(C)C | 108.0 ± 0.7 | 16.6 ± 0.7 |  |

---

# CC12NN1C2=C=C=S

| product | barrier (kcal/mol) | reaction energy (kcal/mol) | kind |
|---|---|---|---|
| CC1=[NH+]N=C1C#C[S-] | 5.7 ± 2.1 | -9.0 ± 2.1 | ring opening |
| CC(=N)N=C=C=C=S | 11.5 ± 2.1 | -74.3 ± 0.6 |  |

---

# C=C1OC(C)(CO)S1

| product | barrier (kcal/mol) | reaction energy (kcal/mol) | kind |
|---|---|---|---|
| C=C=S.CC(=O)CO | 36.3 ± 0.6 | 11.0 ± 0.6 | retro-[2+2] cycloaddition |
| C=C=O.CC(=S)CO | 46.9 ± 0.8 | 9.9 ± 0.6 | retro-[2+2] cycloaddition |